Calculated reactions, lowest barriers found (gas phase, no zero-point energy; machine-learned potential, ±0.03 eV)

product, barrier, reaction energy (eV)

C=C([SiH3])CC([O-])COC
[CH-]=C([SiH3])CC(O)COC	0.64	+0.58  ([1,5] hydrogen shift)
COCC1C[C-]([SiH3])CO1	0.72	+0.30  (ring closure (ring of 5))
C=C([SiH3])[CH-]C(O)COC	1.36	+0.17  ([1,3] hydrogen shift)
C=C([SiH3])CC(O)[CH-]OC	1.82	+1.23  ([1,3] hydrogen shift)